Easiest reactions found, calculated (electronic energies, gas phase; reactants and products apart; closed-shell steps only)

**C[C@@H](F)[C@@H](C)Cl.O/C=C(/Cl)CO**
* C[C@@H](F)[C@@H](C)/C(O)=C(\Cl)CO.Cl, activation energy 68.7 ± 0.8 kcal/mol; ΔE -7.8 ± 0.8 kcal/mol


**CC1(F)CC=CO1**
* Cc1ccco1.F, activation energy 48.8 ± 0.5 kcal/mol; ΔE +3.4 ± 0.5 kcal/mol  (loss of hydrogen fluoride)
* C=C1CC=CO1.F, activation energy 54.1 ± 0.5 kcal/mol; ΔE +21.7 ± 0.5 kcal/mol  (loss of hydrogen fluoride)
* C[C@@]1(F)C[C@H]1C=O, activation energy 64.5 ± 0.5 kcal/mol; ΔE +16.5 ± 0.5 kcal/mol  ([1,3] shift of a group)
* C=C(F)C/C=C\O, activation energy 65.0 ± 0.5 kcal/mol; ΔE +19.4 ± 0.5 kcal/mol
* C/C(F)=C\CC=O, activation energy 75.9 ± 0.5 kcal/mol; ΔE +11.5 ± 0.5 kcal/mol
* CC(F)/C=C\C=O, activation energy 78.0 ± 0.5 kcal/mol; ΔE +11.3 ± 0.5 kcal/mol
* C=C(F)CCC=O, activation energy 78.8 ± 0.5 kcal/mol; ΔE +11.3 ± 0.5 kcal/mol


**C#CC(C=C)/C(C)=N\O**
* C/C(=N/O)C1=CCC=C1, activation energy 66.7 ± 0.6 kcal/mol; ΔE -38.9 ± 0.6 kcal/mol


**C=COC(=O)C=C1CCC1**
* C=CO/C(O)=C/C1=CCC1, activation energy 46.0 ± 0.4 kcal/mol; ΔE +26.7 ± 0.4 kcal/mol  ([1,5] hydrogen shift)
* O=C=CC1(CC=O)CCC1, activation energy 50.4 ± 0.4 kcal/mol; ΔE +6.1 ± 0.4 kcal/mol  ([3,3] sigmatropic shift)
* C#C.O=C(O)C=C1CCC1, activation energy 60.9 ± 0.4 kcal/mol; ΔE +29.5 ± 0.4 kcal/mol  (loss of acetylene)